Easiest reactions found, calculated (electronic energies, gas phase; relative to separate molecules; products apart, ions in contact; closed-shell steps only; from a machine-learned potential)

{"reactant": "S=C1C=CCO1.[SiH3]C1CN1", "reactions_kcal_mol": [{"product": "C1=C(S[SiH2]C2CN2)OCC1", "barrier": 49, "reaction_energy": -31, "error": 1, "type": "addition"}, {"product": "SC1=C[C@@H]([SiH2][C@@H]2CN2)CO1", "barrier": 56, "reaction_energy": -13, "error": 1, "type": "addition"}]}

---

{"reactant": "N#CC1=NOCCS1", "reactions_kcal_mol": [{"product": "C=C.N#CC(=S)N=O", "barrier": 60, "reaction_energy": 55, "error": 2, "type": "retro-[4+2] cycloaddition"}, {"product": "C1CSO1.N#CC#N", "barrier": 76, "reaction_energy": 18, "error": 1}, {"product": "C=CO/N=C(\\S)C#N", "barrier": 76, "reaction_energy": 14, "error": 2}, {"product": "C=CSC(C#N)N=O", "barrier": 82, "reaction_energy": 29, "error": 1}, {"product": "C=CONC(=S)C#N", "barrier": 82, "reaction_energy": 18, "error": 1}, {"product": "N#C/N=C1/OCCS1", "barrier": 96, "reaction_energy": -38, "error": 1}]}

---

{"reactant": "CC(N)([O-])Cc1cccs1", "reactions_kcal_mol": [{"product": "CC(N)(O)Cc1[c-]ccs1", "barrier": 16, "reaction_energy": 13, "error": 1, "type": "[1,5] hydrogen shift"}, {"product": "CC(N)=O.[CH2-]c1cccs1", "barrier": 19, "reaction_energy": 2, "error": 1, "type": "dissociation"}, {"product": "CC(N)(O)[CH-]c1cccs1", "barrier": 38, "reaction_energy": 14, "error": 1, "type": "[1,3] hydrogen shift"}, {"product": "[CH2-]C(N)(O)Cc1cccs1", "barrier": 46, "reaction_energy": 32, "error": 1, "type": "[1,3] hydrogen shift"}, {"product": "CC(N)(O)Cc1c[c-]cs1", "barrier": 76, "reaction_energy": 22, "error": 1, "type": "hydrogen shift"}]}

---

{"reactant": "C/C=C\\CCSC", "reactions_kcal_mol": [{"product": "CCC1CCSC1", "barrier": 89, "reaction_energy": -20, "error": 1}]}

---

{"reactant": "ON=C=CBr", "reactions_kcal_mol": [{"product": "N#CC(O)Br", "barrier": 29, "reaction_energy": -57, "error": 2, "type": "[1,3] shift of a group"}, {"product": "O=N/C=C/Br", "barrier": 58, "reaction_energy": -4, "error": 1, "type": "[1,3] hydrogen shift"}]}

---

{"reactant": "CO[C@@H](C)[C@H](Br)P(C)O", "reactions_kcal_mol": [{"product": "Br.CO/C(C)=C\\P(C)O", "barrier": 54, "reaction_energy": 18, "error": 1, "type": "loss of hydrogen bromide"}, {"product": "COC(C)/C(Br)=P/C.O", "barrier": 65, "reaction_energy": 33, "error": 1, "type": "loss of water"}, {"product": "C=CC(Br)P(C)O.CO", "barrier": 66, "reaction_energy": 19, "error": 1, "type": "loss of methanol"}, {"product": "COC(C)CBr.CP=O", "barrier": 73, "reaction_energy": 23, "error": 1}]}

---

{"reactant": "C#C[C@@H]1C(Cl)=C=NN[C@@H]1O", "reactions_kcal_mol": [{"product": "C#C/C=C(/Cl)C#N.N=CO", "barrier": 18, "reaction_energy": -51, "error": 1, "type": "retro-[4+2] cycloaddition"}, {"product": "C#CC(C=O)C(Cl)=C=NN", "barrier": 48, "reaction_energy": -16, "error": 1}, {"product": "C#C[C@@H]1C(Cl)=C=N[N-][C@@H]1[OH2+]", "barrier": 62, "reaction_energy": 56, "error": 1, "type": "[1,3] hydrogen shift"}]}

---

{"reactant": "CC1=C[C@@H](C)CC[C@@H]1C", "reactions_kcal_mol": [{"product": "C[C@@H]1C[C@@]2(C)[C@@H](C)C[C@@H]12", "barrier": 90, "reaction_energy": 30, "error": 2}]}

---

{"reactant": "CC[C@@]1(CN)NC[C@H]1C", "reactions_kcal_mol": [{"product": "CCC1=NCC1C.[CH2-][NH3+]", "barrier": 72, "reaction_energy": 83, "error": 1}, {"product": "CC.CC1CN=C1CN", "barrier": 103, "reaction_energy": 17, "error": 1, "type": "loss of ethane"}]}

---

{"reactant": "O=C1NCP(O)OC1=O", "reactions_kcal_mol": [{"product": "O=PCNC(=O)C(=O)O", "barrier": 33, "reaction_energy": 18, "error": 1}, {"product": "O=C1OP2CNC1(O)O2", "barrier": 41, "reaction_energy": 8, "error": 1}, {"product": "O=C1OP(O)CN=C1O", "barrier": 44, "reaction_energy": 7, "error": 1, "type": "[1,3] hydrogen shift"}]}

---

{"reactant": "S=C1CCCC[SiH2]C1", "reactions_kcal_mol": [{"product": "[SH+]=C1CCCC[SiH-]C1", "barrier": 48, "reaction_energy": 41, "error": 1, "type": "[1,4] hydrogen shift"}]}

---

{"reactant": "CC(N)NCC(O)O", "reactions_kcal_mol": [{"product": "CC(N)NCC=O.O", "barrier": 45, "reaction_energy": 14, "error": 1, "type": "loss of water"}, {"product": "C/C=N/CC(O)O.N", "barrier": 57, "reaction_energy": 11, "error": 1, "type": "loss of ammonia"}, {"product": "CC=N.NCC(O)O", "barrier": 62, "reaction_energy": 15, "error": 1}, {"product": "CC(=O)O.CC(N)N", "barrier": 68, "reaction_energy": -9, "error": 1, "type": "loss of acetic acid"}, {"product": "C=CNCC(O)O.N", "barrier": 73, "reaction_energy": 15, "error": 1, "type": "loss of ammonia"}, {"product": "CNC(C)N.O=CO", "barrier": 84, "reaction_energy": 5, "error": 1, "type": "loss of formic acid"}, {"product": "C.N=CNCC(O)O", "barrier": 94, "reaction_energy": 5, "error": 1, "type": "loss of methane"}]}